Isomers by computed energy, kcal/mol (gas phase, electronic energies; best shapes found; ±0.7 kcal/mol)

| isomer | energy |
|---|---|
| CC(=S)/N=C(/C)OCC=N | 0 |
| C[C@@H]1S[C@@]2(C)OC=CNN12 | 20 |
| C/C=N/N/C=C\OC(C)=S | 23 |
| C=C1SC(C)N1NCC=O | 30 |
| C=C1SC(C)N1N/C=C\O | 33 |
| CC1=[N+](C(C)[S-])NC=CO1 | 36 |